Loss of hydrogen chloride, calculated (gas phase, electronic energies; products apart; closed-shell steps only; machine-learned potential, ±0.02 eV)

barrier, reaction energy in eV
CC(C)[C@H](C)[C@@H](C)Cl | C=CC(C)C(C)C.Cl | 2.34 | +0.88
C/C(N)=C(\N)C(C)Cl | C=C(N)/C(N)=C\C.Cl | 3.26 | +0.72
C[C@H](Cl)[C@H](C)Cl | C/C=C(\C)Cl.Cl | 2.67 | +0.84
C=C(C(N)NO)C(C)(C)Cl | C=C(C)C(=C)C(N)NO.Cl | 2.00 | +0.70
CNC(C)(Cl)CCBr | C=C(CCBr)NC.Cl | 0.94 | +0.81
N=CC(F)(Cl)Br | Cl.FC1(Br)C=N1 | 3.20 | +1.51
C=C(Cl)N1[PH]2=[PH]1C2 | C#CN1PCP1.Cl | 1.89 | +1.58
C[C@]1(Cl)OC(=S)C[C@@H]1Cl | C=C1OC(=S)CC1Cl.Cl | 1.95 | +0.93
CS/C=C(\Cl)CON | CSC=C=CON.Cl | 3.24 | +1.43
CSC(C)(N)/C=C/Cl | C#CC(C)(N)SC.Cl | 3.46 | +1.33